Easiest reactions found, calculated (gas phase, electronic energies; reactants and products apart)

{"reactant": "[CH2-][S+](C)C.[N-]=[N+]=Cc1ccc(F)cc1", "reactions_ev": [{"product": "C[S+](C)C[N-]/N=C/c1ccc(F)cc1", "barrier": 0.36, "reaction_energy": -0.38, "error": 0.04, "type": "addition"}]}

{"reactant": "CC1(C(F)P)CC1", "reactions_ev": [{"product": "CC1(C=P)CC1.F", "barrier": 2.18, "reaction_energy": 0.45, "error": 0.02, "type": "loss of hydrogen fluoride"}, {"product": "CC[C@@]1(C)P[C@@H]1F", "barrier": 3.03, "reaction_energy": -0.33, "error": 0.02}, {"product": "CC/C(C)=C(/F)P", "barrier": 3.12, "reaction_energy": -0.38, "error": 0.09}, {"product": "CC1CC1.FC=P", "barrier": 3.96, "reaction_energy": 1.19, "error": 0.02}]}